Loss of fluoromethane, calculated barrier (gas phase, no zero-point energy; closed-shell steps only; machine-learned potential)

(barrier; kJ/mol)
CB(S)CF | CB=S.CF | 266 ± 1
CB(S)CF | C=BS.CF | 334 ± 1
CC1=C(CCF)CCC1 | C=C1CCCC1=C.CF | 344 ± 9
CO[C@@]1(F)CC[C@@H]1O | CF.O=C1CCC1O | 351 ± 2
CC(C)(CF)CC=O | C=C(C)CC=O.CF | 388 ± 9
O=CN(CF)CCl | CF.O=C=NCCl | 418 ± 2